Calculated reactions, lowest barriers found (electronic energies, gas phase; products apart)

C=CCC(C)(OS)C(C)(C)O
1. C=CCC(C)([OH+][S-])C(C)(C)O; ΔE = 29 ± 1 kcal/mol, barrier 50 ± 1 kcal/mol
2. C[C@@H]1C[C@](C)(OS)C(C)(C)O1; ΔE = -15 ± 1 kcal/mol, barrier 53 ± 1 kcal/mol
3. CC(C)(O)C1(C)CCCSO1; ΔE = -23 ± 1 kcal/mol, barrier 61 ± 2 kcal/mol
4. CC1(C)OCCCC1(C)OS; ΔE = -13 ± 1 kcal/mol, barrier 75 ± 1 kcal/mol
5. C.C=CCC(C)(OS)C(C)=O; ΔE = 6 ± 1 kcal/mol, barrier 86 ± 1 kcal/mol
6. C=CCC(C)OS.CC(C)=O; ΔE = 9 ± 1 kcal/mol, barrier 89 ± 1 kcal/mol
7. CC(C)(O)C1(OS)CCCC1; ΔE = -17 ± 1 kcal/mol, barrier 110 ± 1 kcal/mol

CC(=S)C1(Cl)OCCS1
1. C/C([S-])=C1\OCC[S+]1Cl; ΔE = 20 ± 1 kcal/mol, barrier 27 ± 1 kcal/mol
2. C/C(S)=C(\Cl)OCC=S; ΔE = 20 ± 1 kcal/mol, barrier 48 ± 1 kcal/mol
3. C/C(S)=C(\Cl)SCC=O; ΔE = 5 ± 1 kcal/mol, barrier 49 ± 1 kcal/mol
4. CC1=C(Cl)OCCSS1; ΔE = -3 ± 1 kcal/mol, barrier 59 ± 2 kcal/mol
5. C=C(S)C1(Cl)OCCS1; ΔE = 3 ± 1 kcal/mol, barrier 61 ± 1 kcal/mol

C#C/C=C\C(C)=O
1. CC1=CC=C=CO1; ΔE = 23 ± 1 kcal/mol, barrier 30 ± 1 kcal/mol
2. C=C=CC1CC1=O; ΔE = 26 ± 1 kcal/mol, barrier 65 ± 2 kcal/mol
3. C#CC=C=C(C)O; ΔE = 25 ± 1 kcal/mol, barrier 68 ± 1 kcal/mol
4. C=C1C=CC(=O)C1; ΔE = -36 ± 1 kcal/mol, barrier 78 ± 1 kcal/mol
5. CC=C=CC=C=O; ΔE = 4 ± 1 kcal/mol, barrier 79 ± 1 kcal/mol

C[C@@]1(Cl)CC=C(F)[C@@H]1O
1. CC1=CC=C(F)C1O.Cl; ΔE = 20 ± 1 kcal/mol, barrier 49 ± 1 kcal/mol
2. C=C1CC=C(F)C1O.Cl; ΔE = 21 ± 1 kcal/mol, barrier 66 ± 1 kcal/mol
3. CC1(Cl)C=CC(F)=C1.O; ΔE = 13 ± 1 kcal/mol, barrier 73 ± 1 kcal/mol
4. C[C@]1(Cl)C=C(F)[C@@H](O)C1; ΔE = -1 ± 1 kcal/mol, barrier 74 ± 1 kcal/mol
5. C[C@@]1(Cl)CC[C@]2(F)O[C@H]12; ΔE = 5 ± 1 kcal/mol, barrier 74 ± 1 kcal/mol
6. CC(Cl)C/C=C(/F)C=O; ΔE = 9 ± 1 kcal/mol, barrier 92 ± 1 kcal/mol
7. CC(Cl)(C=O)C/C=C/F; ΔE = 9 ± 1 kcal/mol, barrier 94 ± 1 kcal/mol